Isomers by computed energy, kcal/mol (gas phase, electronic energies; best shapes found; from a machine-learned potential)

C[C@@H]1CSC(=N)[C@@H]1C < C[C@@H]1CSC=N[C@H]1C < CC1=NCSCC1C < C=C1[C@H](C)CS[C@@H]1N < C[C@@H]1CS[C@@H]2N[C@]12C < C[C@@H]1CN[C@@]1(C)C=S < C[C@H](CS)[C@]1(C)C=N1
0.0, 7.7 ± 0.6, 10.1 ± 0.6, 12.0 ± 0.6, 20.5 ± 0.6, 35.5 ± 0.6, 49.1 ± 0.6

CC[C@@H](C=O)[C@H](Cl)Br < C/C=C(/CO)C(Cl)Br < CC/C(CO)=C(/Cl)Br < CC[C@@]1(Cl)CO[C@H]1Br < CC[C@@]1(CCl)O[C@H]1Br < CC[C@@]1([C@H](Cl)Br)CO1 < [CH2-]/[O+]=C(\CC)C(Cl)Br
0.0, 10.0 ± 0.6, 10.7 ± 0.6, 12.5 ± 0.6, 14.6 ± 0.6, 19.0 ± 0.6, 60.0 ± 0.6

C[Si]1(CN)C/C1=C\F < C[SiH](C=C=CF)CN < C[Si@@H]1C=[C-][C@@H](F)[NH2+]C1
0.0, 0.1 ± 0.6, 35.4 ± 0.6

C[C@@]1(O)CCCO[Si@@H]1O < C[C@H]1C[C@@](C)(O)[Si@@H](O)O1 < CCCO[SiH](O)C(C)=O < CCCC(C)(O)[Si](=O)O < CC(O)CCCO[SiH]=O
0.0, 0.7 ± 0.6, 8.4 ± 0.6, 14.2 ± 0.6, 28.9 ± 0.6

C#COC(=S)C(=O)C(C)(N)O < C#CO[C@@]1(S)O[C@@](C)(N)C1=O < C#COC(=S)[C@@]1(O)N[C@]1(C)O < CC1(O)NC[C]OC(=S)C1=O
0.0, 8.9 ± 0.8, 15.5 ± 0.8, 18.0 ± 0.8

O=C=C(C=O)CC1=CC1 < O=C1OC=C1CC1=CC1 < O=C1OCC12CC21C=C1 < O[C@@]12OC=C1CC1=C[C@H]12
0.0, 15.6 ± 0.4, 16.5 ± 0.4, 41.4 ± 0.4

C=C(C)/C(=C\C)SC < C=CC(SC)=C(C)C < CSC1=CCC1(C)C
0.0, 0.3 ± 0.6, 4.5 ± 0.6

C/C(C#N)=C(/N)CN < C[C@@H](C#N)[C@@]1(N)CN1 < [C-]#[N+]/C(C)=C(\N)CN < CC(=C=N)C(=N)CN
0.0, 17.6 ± 0.6, 22.9 ± 0.6, 24.7 ± 0.6

CO/C([O-])=C\C(=O)Cl < COC(=O)/C([O-])=C/Cl < COC(O)=C=C([O-])Cl
0.0, 28.6 ± 0.6, 63.0 ± 0.6

CNC[C@@H]1NCC[C@H]1C < C=C(C)C(CNC)NC < CNC1CN(C)C1(C)C
0.0, 17.7 ± 0.6, 18.9 ± 0.6